Loss of formaldehyde: 6 computed examples (gas phase, no zero-point energy; products apart; closed-shell steps only; from a machine-learned potential, ±0.6 kcal/mol)

reaction energy in kcal/mol
- OCN1OCC=C1F → C=O.FC1=NOCC1: 5.5
- C=C(S)C#COCO → C=C(S)C#CO.C=O: 16.8
- COC(C)(O)C(=O)C#N → C/C(O)=C(/O)C#N.C=O: 17.2
- OCC1C=C(F)CCS1 → C=O.FC1C=CSCC1: 17.6
- CC(N)/C=C(/CO)C(=O)SS → C=O.CC(N)/C=C\C(=O)SS: 18.6
- CN(P)CCO → C=O.CN(C)P: 19.3